[4+2] cycloaddition, calculated reaction energy (gas phase, no zero-point energy; relative to separate molecules; closed-shell steps only; machine-learned potential, ±0.8 kcal/mol)

reaction energy in kcal/mol
- O=C=C(O)C=O.O=NC1=CC1 → O=C=C(O)[C@@H]1ON=C2C[C@H]2O1: -28.2
- C/C=C\CNS.C=C1CN=C1P → C[C@@H]1CC2=C(P)N(C2)[C@@H]1CNS: +26.1
- CC(=C=O)SS.CC1C=C1C=O → C[C@@H]1C2=COC(=O)[C@](C)(SS)[C@@H]21: -46.1
- C=C(Br)C1=NC1.S=C1CN=CO1 → S=C1CN2CC(Br)=C3CN3C2O1: -11.9
- C#CC(=C)CC.NC1NOC1=O → CCC1=C=CO[C@@]2(C1)ON[C@H]2N: +11.9
- C=c1onc/c1=C\C.FC1=C(Cl)CN1 → C[C@@H]1c2cnoc2C[C@]2(F)NC[C@]12Cl: -70.6
- N=C(N)C(N)=O.O=C=C1CP1 → NC1=C(N)OC(=O)C2(CP2)N1: -14.1
- O=C=C(O)C=O.O=NC1=CC1 → O=C[C@@]1(O)C(=O)ON=C2C[C@@H]21: -73.0
- C=NC(=C)CN.C=NC1OCP1 → NCC1=NCCN(C2OCP2)C1: -38.4
- C#CC(=C)CC.NC1NOC1=O → CCC1=C=CO[C@@]2(C1)ON[C@@H]2N: +11.4